Calculated reactions, lowest barriers found (electronic energies, gas phase; relative to separate molecules; closed-shell steps only; from a machine-learned potential)

Start: C=C/C=C\OC.CSCCCl
→ COC/C=C\CCSCCCl: barrier 57.0 ± 2.1 kcal/mol; energy change -14.2 ± 0.8 kcal/mol  (addition)

Start: C=C/C=C/OC.C=CCCCl
→ CO[C@@H]1C=CC[C@H](CCCl)C1: barrier 24.9 ± 0.8 kcal/mol; energy change -40.1 ± 0.8 kcal/mol  ([4+2] cycloaddition)

Start: C=C/C=C\OC.CC(Cl)CC(=O)O
→ CO[C@@H]1C=CCO[C@@]1(O)C[C@H](C)Cl: barrier 47.2 ± 0.9 kcal/mol; energy change -5.1 ± 0.9 kcal/mol  ([4+2] cycloaddition)
→ COC/C=C\COC(=O)CC(C)Cl: barrier 53.8 ± 0.9 kcal/mol; energy change -5.9 ± 0.9 kcal/mol  (addition)